Calculated barriers (gas phase, electronic energies; relative to separate molecules; closed-shell steps only)

reaction, barrier (kcal/mol)
N#C/C=C\[SiH3].O=CO >> N=C(/C=C\[SiH3])OC=O  22.4 ± 0.6
N#C/C=C\[SiH3].O=CO >> N#CCC([SiH3])OC=O  35.8 ± 0.6
N#C/C=C\[SiH3].O=CO >> N#C/C=C\[SiH2]OC=O.[H][H]  46.7 ± 0.6
N#C/C=C\[SiH3].O=CO >> OC(O)N=C=C=C[SiH3]  54.0 ± 0.6
CBC.CO/C=C/C#N >> CO/C=C/C=N/B(C)C  10.2 ± 0.6
CBC.CO/C=C/C#N >> COCC=C=NB(C)C  30.5 ± 0.6
CBC.CO/C=C/C#N >> CB[C@@H](OC)[C@@H](C)C#N  34.1 ± 0.6
CBC.CO/C=C/C#N >> C.CB/C(=C\C#N)OC  37.5 ± 0.6
C=CO.N#C/C=C/Oc1ccccc1 >> O[C@@H]1C[C@@H](Oc2ccccc2)C=C=N1  37.0 ± 1.0
C=CO.N#C/C=C/Oc1ccccc1 >> N#C/C=C/O[C@]12C=C[C@H](C=C1)C[C@@H]2O  37.5 ± 1.0
C=CO.N#C/C=C/Oc1ccccc1 >> CC(O)N=C=C=COc1ccccc1  50.3 ± 1.0
CC(=O)O/C=C/C#N.O=[O+][O-] >> CC(=O)O[C@@H]1OOO[C@H]1C#N  5.3 ± 0.8
CC(=O)O/C=C/C#N.O=[O+][O-] >> CC1(O/C=C/C#N)OOOO1  31.5 ± 0.8
C=CC(=C)OC.N#C/C=C/CCO >> COC1=CC[C@@H](C#N)[C@H](CCO)C1  22.4 ± 0.9
C=CC(=C)OC.N#C/C=C/CCO >> C=C(CCC(C#N)/C=C/CO)OC  37.0 ± 0.9
C=CC(=C)OC.N#C/C=C/CCO >> C=C(CCN=C=C=CCCO)OC  54.0 ± 0.9
C=CC(=C)OC.N#C/C=C/CCO >> C=C(/C=C\N=C=CCCCO)OC  81.8 ± 2.2
C=CC#N.CN(C)C >> CC(C#N)CN(C)C  60.9 ± 0.6
C=CC#N.CN(C)C >> CCC(C#N)N(C)C  76.3 ± 0.6
C=CC#N.CN(C)C >> C=C/C(=N/C)N(C)C  76.7 ± 0.6
C=CC#N.CN(C)C >> C=C(C)C#N.CNC  90.9 ± 0.6